Easiest reactions found, calculated (gas phase, electronic energies; relative to separate molecules; products apart, ions in contact; closed-shell steps only; machine-learned potential)

From O=COCCF

| product | barrier (kcal/mol) | reaction energy (kcal/mol) |
|---|---|---|
| C=CF.O=CO | 58.2 ± 0.4 | 14.3 ± 0.4 |
| C=COC=O.F | 67.7 ± 0.4 | 14.8 ± 0.4 |
| OCCF.[C-]#[O+] | 68.6 ± 0.4 | 10.8 ± 0.4 |
| FC1OCCO1 | 81.8 ± 0.4 | 2.9 ± 0.4 |
| CCF.O=C=O | 85.4 ± 0.4 | -21.5 ± 0.4 |
| CC(F)OC=O | 86.6 ± 0.4 | -8.8 ± 0.4 |
| O=CCF.[CH]O | 109.0 ± 0.4 | 91.2 ± 0.4 |

From COC1=CC(C)(C)CC1

| product | barrier (kcal/mol) | reaction energy (kcal/mol) |
|---|---|---|
| C.COC1=CCC(C)=C1 | 76.7 ± 0.4 | 16.3 ± 0.4 |
| CO[C@H]1[C@H]2CC(C)(C)[C@H]21 | 88.9 ± 2.0 | 34.4 ± 0.4 |
| C[OH+]C1=CC(C)(C)C[CH-]1 | 100.4 ± 0.4 | 97.7 ± 0.4 |
| C=O.CC1(C)C=CCC1 | 107.3 ± 0.4 | 16.5 ± 0.4 |

From CC#CCC(=[OH+])C1CCC1

| product | barrier (kcal/mol) | reaction energy (kcal/mol) |
|---|---|---|
| C=C.C=CC(=[OH+])CC#CC | 38.1 ± 0.4 | 20.6 ± 0.4 |
| CC=C=CC(=[OH+])C1CCC1 | 51.7 ± 0.4 | -3.7 ± 0.4 |
| CC#C/C=C(\[OH2+])C1CCC1 | 69.6 ± 0.4 | 25.0 ± 0.4 |
| CC#CC.[O+]#CC1CCC1 | 73.5 ± 0.4 | 14.2 ± 0.4 |

From NOP(S)C(F)=C=CS

| product | barrier (kcal/mol) | reaction energy (kcal/mol) |
|---|---|---|
| NOP(=S)=C(F)/C=C/S | 25.0 ± 0.7 | -6.0 ± 0.6 |
| FC(=C=CS)P=S.NO | 37.9 ± 0.6 | 25.6 ± 0.6 |
| NP(=O)(S)C(F)=C=CS | 39.4 ± 2.1 | -65.8 ± 0.6 |

From COC(=O)C(C)OC(C)=O

| product | barrier (kcal/mol) | reaction energy (kcal/mol) |
|---|---|---|
| C=CC(=O)OC.CC(=O)O | 53.7 ± 0.4 | 15.5 ± 0.4 |
| COC1=C(C)OC(C)(O)O1 | 58.8 ± 0.5 | 36.0 ± 0.4 |
| C=C(O)OC(C)C(=O)OC | 75.4 ± 0.4 | 27.2 ± 0.4 |
| CO/C(O)=C(/C)OC(C)=O | 76.4 ± 0.4 | 31.6 ± 0.4 |
| COC(=O)C(C)=O.C[C]O | 101.6 ± 0.4 | 82.5 ± 0.4 |
| C=O.CC(=O)OC(C)[C]O | 107.3 ± 0.4 | 85.6 ± 0.4 |

From CC(=O)OC(F)CC#N

| product | barrier (kcal/mol) | reaction energy (kcal/mol) |
|---|---|---|
| CC(=O)O.N#C/C=C/F | 49.4 ± 0.6 | 20.6 ± 0.6 |
| CC(=O)F.N#CCC=O | 53.5 ± 0.6 | 17.4 ± 0.6 |
| CC(=O)O/C=C/C#N.F | 61.3 ± 0.6 | 16.8 ± 0.6 |
| CC(=O)O/C=C\C#N.F | 62.9 ± 0.6 | 16.5 ± 0.6 |
| C=C=O.N#CCC(O)F | 68.8 ± 0.6 | 35.8 ± 0.6 |
| CC(=O)O.N#C/C=C\F | 75.9 ± 0.6 | 21.0 ± 0.6 |
| C=C(O)OC(F)CC#N | 76.2 ± 0.6 | 27.7 ± 0.6 |

From C=C(C)CCOC=O

| product | barrier (kcal/mol) | reaction energy (kcal/mol) |
|---|---|---|
| C=CC(=C)C.O=CO | 55.3 ± 0.3 | 11.9 ± 0.3 |
| C=C1CCOCOC1 | 72.5 ± 0.3 | 18.4 ± 0.3 |
| C=C(C)CC.O=C=O | 82.4 ± 0.4 | -19.3 ± 0.3 |
| C=C(C)CC=O.C=O | 94.1 ± 0.3 | 31.9 ± 0.3 |
| C.C#CCCOC=O | 120.2 ± 0.4 | 34.4 ± 0.3 |

From CC1=CC12CN2.CSC1=COC1

| product | barrier (kcal/mol) | reaction energy (kcal/mol) |
|---|---|---|
| C=C1[C@H]([C@@H]2OC[C@H]2SC)[C@@]12CN2 | 25.4 ± 0.8 | -40.5 ± 0.8 |